Easiest reactions found, calculated (electronic energies, gas phase; reactants and products apart; closed-shell steps only; from a machine-learned potential)

**CCN(N)C(F)(CN)CCCl**
* C=CC(F)(CN)N(N)CC.Cl, ΔE +20.2 ± 0.8 kcal/mol   Ea = 65.5 ± 0.8 kcal/mol
* C=C.NCC(F)(CCCl)NN, ΔE +20.7 ± 0.8 kcal/mol   Ea = 78.1 ± 0.8 kcal/mol
* C=N.CCN(N)C(F)CCCl, ΔE +25.5 ± 0.8 kcal/mol   Ea = 116.0 ± 0.8 kcal/mol
**C=C1CCP1.CN1NN1OC(=O)F**
* CN1NN1OC(O)(F)CC1=CCP1, ΔE -11.0 ± 0.9 kcal/mol   Ea = 39.1 ± 0.9 kcal/mol
* CN1NN1OC(F)OCC1=PCC1, ΔE +3.3 ± 0.9 kcal/mol   Ea = 46.4 ± 0.9 kcal/mol
**C=C(NC)NC.C=Cc1nosc1=O**
* C=C(NC)N(C)CCc1nosc1=O, ΔE -18.4 ± 1.0 kcal/mol   Ea = 35.3 ± 1.0 kcal/mol
**CCC(SS)C(C)(C)C**
* CCSC(S)C(C)(C)C, ΔE +5.3 ± 0.6 kcal/mol   Ea = 85.9 ± 0.7 kcal/mol
**CC12CCCN1OC2=O**
* CC1=NCCC1.O=C=O, ΔE -48.1 ± 0.6 kcal/mol   Ea = 29.7 ± 0.6 kcal/mol
* C=C1CCCNOC1=O, ΔE +10.7 ± 0.6 kcal/mol   Ea = 79.8 ± 0.7 kcal/mol
**C[C@H]1C[C@H]2O[C@@]12C**
* C[C-]1[O+]=CCC1C, ΔE +20.8 ± 0.3 kcal/mol   Ea = 46.5 ± 2.0 kcal/mol
* CC(=O)[C@H]1C[C@@H]1C, ΔE -26.5 ± 0.3 kcal/mol   Ea = 47.4 ± 0.3 kcal/mol
* C=C1[C@@H](C)C[C@H]1O, ΔE -9.8 ± 0.3 kcal/mol   Ea = 60.7 ± 0.3 kcal/mol
* C[C@H]1C[C]O[C@H]1C, ΔE +13.1 ± 0.3 kcal/mol   Ea = 61.2 ± 0.3 kcal/mol
* C[C@H]1C=C[C@@]1(C)O, ΔE -8.8 ± 0.3 kcal/mol   Ea = 65.8 ± 0.3 kcal/mol
**CC1=CC(C)OCC1(C)C**
* C=C/C=C(/C)C(C)(C)CO, ΔE +19.8 ± 0.4 kcal/mol   Ea = 72.3 ± 0.4 kcal/mol
**CCC1=NC(Cl)=CC1**
* CCC1C=CC(Cl)=N1, ΔE -0.8 ± 0.6 kcal/mol   Ea = 29.7 ± 0.6 kcal/mol
* CCC1=CCC(Cl)=N1, ΔE -1.4 ± 0.6 kcal/mol   Ea = 32.2 ± 0.6 kcal/mol
* ClC1=NC2(CC1)CC2, ΔE +9.1 ± 0.6 kcal/mol   Ea = 69.2 ± 0.6 kcal/mol
* C/C=C1/CCC(Cl)=N1, ΔE -1.9 ± 0.6 kcal/mol   Ea = 73.4 ± 0.6 kcal/mol
* C/C=C1\CC=C(Cl)N1, ΔE +7.8 ± 0.6 kcal/mol   Ea = 75.8 ± 0.6 kcal/mol
**C=CN1OC1(C)O**
* C/C=N\OC(C)=O, ΔE -30.5 ± 0.5 kcal/mol   Ea = 24.9 ± 0.5 kcal/mol
* CC1(O)N=CCO1, ΔE -52.7 ± 0.5 kcal/mol   Ea = 28.9 ± 2.1 kcal/mol
* C=C/[N+]([O-])=C(\C)O, ΔE -10.0 ± 0.5 kcal/mol   Ea = 33.8 ± 0.5 kcal/mol
* C=C=NC(C)(O)O, ΔE -35.8 ± 0.5 kcal/mol   Ea = 35.8 ± 2.1 kcal/mol
* CC(=O)/N=C\CO, ΔE -49.0 ± 0.5 kcal/mol   Ea = 38.1 ± 2.1 kcal/mol
* C=C(O)O/N=C\C, ΔE -8.5 ± 0.5 kcal/mol   Ea = 42.7 ± 0.5 kcal/mol
* C=CN(O)C(C)=O, ΔE -22.7 ± 0.5 kcal/mol   Ea = 48.5 ± 2.1 kcal/mol
**C=NC(C)(CN)CCC**
* C=N.CCC/C(C)=N\C, ΔE +19.2 ± 0.6 kcal/mol   Ea = 49.6 ± 0.7 kcal/mol
* C=N.CCC/C(C)=N/C, ΔE +18.7 ± 0.6 kcal/mol   Ea = 51.1 ± 0.6 kcal/mol
* C/N=C(\C)CN.C=CC, ΔE +19.6 ± 0.6 kcal/mol   Ea = 53.8 ± 0.6 kcal/mol
* CCCC1(C)CNN1C, ΔE +27.8 ± 0.6 kcal/mol   Ea = 97.1 ± 0.6 kcal/mol
* C=N.C=NC(C)CCC, ΔE +21.5 ± 0.6 kcal/mol   Ea = 100.3 ± 0.7 kcal/mol
**CCC(C)(N=O)/C(P)=N/C**
* CCC1(C)/C(=N/C)P[NH+]1[O-], ΔE +5.8 ± 0.7 kcal/mol   Ea = 24.6 ± 2.1 kcal/mol
* C/N=C(P)/C(C)=N\O.C=C, ΔE +11.4 ± 0.7 kcal/mol   Ea = 42.8 ± 0.7 kcal/mol
* C=C.CN/C(P)=C(\C)N=O, ΔE +19.2 ± 0.7 kcal/mol   Ea = 49.3 ± 0.7 kcal/mol
* CCC(C)(N=O)C(=P)NC, ΔE -2.9 ± 0.7 kcal/mol   Ea = 64.6 ± 0.7 kcal/mol
**C=C=C(O)C(N)OC**
* C=C/C(O)=C/N.C=O, ΔE -6.7 ± 0.6 kcal/mol   Ea = 44.1 ± 0.6 kcal/mol
* C=C[C@]1(O)N[C@@H]1OC, ΔE -1.9 ± 0.6 kcal/mol   Ea = 49.5 ± 0.6 kcal/mol
* C=C=C(O)C=N.CO, ΔE +10.4 ± 0.6 kcal/mol   Ea = 57.2 ± 0.6 kcal/mol
* CC#CO.COC=N, ΔE +18.2 ± 0.6 kcal/mol   Ea = 57.7 ± 0.6 kcal/mol
* C#C/C(O)=C/N.CO, ΔE +14.6 ± 0.6 kcal/mol   Ea = 62.9 ± 0.6 kcal/mol
* C=C=C(O)C=O.CN, ΔE +4.9 ± 0.6 kcal/mol   Ea = 70.0 ± 0.6 kcal/mol